Calculated barriers (electronic energies, gas phase; ±0.8 kcal/mol)

Start: O=P(O)(O)OC(S)CO
→ OCC([S-])O[P+](O)(O)O: activation energy 18.1 kcal/mol  ([1,5] hydrogen shift)
→ OP1(O)(O)OCC(S)O1: activation energy 24.2 kcal/mol
→ O=P(O)(O)O.OCC=S: activation energy 27.8 kcal/mol
→ O=P([O-])([OH2+])OC(S)CO: activation energy 50.0 kcal/mol  ([1,3] hydrogen shift)

Start: O=P(O)(O)OC(F)CO
→ OP1(O)(O)OCC(F)O1: activation energy 24.4 kcal/mol
→ O=P([O-])(O)[OH+]C(F)CO: activation energy 46.5 kcal/mol  ([1,3] hydrogen shift)
→ O=P([O-])([OH2+])OC(F)CO: activation energy 47.3 kcal/mol  ([1,3] hydrogen shift)
→ O/C=C\F.O=P(O)(O)O: activation energy 55.6 kcal/mol
→ OCC1(F)OP1(O)(O)O: activation energy 65.0 kcal/mol
→ OC1C(F)OP1(O)(O)O: activation energy 69.7 kcal/mol

Start: N#Cc1ccc(C(O)COP(=O)(O)O)cc1
→ N#Cc1ccc(C2COP(O)(O)(O)O2)cc1: activation energy 28.3 kcal/mol
→ N#Cc1ccccc1.O=CCOP(=O)(O)O: activation energy 96.6 kcal/mol

Start: CN(C)C(O)COP(=O)(O)O
→ CN(C)C1COP(O)(O)(O)O1: activation energy 27.9 kcal/mol
→ CNC.O=CCOP(=O)(O)O: activation energy 43.7 kcal/mol  (loss of dimethylamine)
→ CC(=O)N(C)C.O=P(O)(O)O: activation energy 74.9 kcal/mol
→ COP1(O)(O)OCC(O)N1C: activation energy 96.1 kcal/mol

Start: CC(=O)OC(CO)OP(=O)(O)O
→ CC(=O)OC1COP(O)(O)(O)O1: activation energy 28.4 kcal/mol
→ CC(=O)O/C=C\O.O=P(O)(O)O: activation energy 60.8 kcal/mol
→ CC(=O)O.O=P(O)(O)O/C=C\O: activation energy 62.3 kcal/mol  (loss of acetic acid)
→ C.O=C1OCC(OP(=O)(O)O)O1: activation energy 97.2 kcal/mol  (loss of methane)

Start: O=P(O)(O)OCC(O)Oc1ccccc1
→ OP1(O)(O)OCC(Oc2ccccc2)O1: activation energy 22.6 kcal/mol
→ O.O=P(O)(O)O/C=C/Oc1ccccc1: activation energy 74.5 kcal/mol  (loss of water)

Start: C[Si](C)(C)C(O)COP(=O)(O)O
→ C[Si](C)(C)CC=O.O=P(O)(O)O: activation energy 42.9 kcal/mol
→ COP(=O)(O)O.C[Si](C)(C)C=O: activation energy 91.1 kcal/mol

Start: O=P(O)(O)OC[C@H](O)[C@@H]1CO1
→ OP1(O)(O)OCC(C2CO2)O1: activation energy 25.4 kcal/mol
→ O=P1(O)OCC(O)C(CO)O1: activation energy 44.4 kcal/mol
→ C=C(O)C1CO1.O=P(O)(O)O: activation energy 53.7 kcal/mol
→ O.O=P(O)(O)O/C=C/C1CO1: activation energy 78.2 kcal/mol  (loss of water)
→ COP(=O)(O)O.O=CC1CO1: activation energy 93.6 kcal/mol